Easiest reactions found, calculated (electronic energies, gas phase; reactants and products apart; closed-shell steps only; from a machine-learned potential)

{
  "reactant": "NC(O)C1=CCC=CN1N",
  "reactions_kcal_mol": [
    {
      "product": "N.NN1C=CCC=C1C=O",
      "reaction_energy": 12,
      "barrier": 46,
      "error": 1,
      "type": "loss of ammonia"
    },
    {
      "product": "N=CC1=CCC=CN1N.O",
      "reaction_energy": 9,
      "barrier": 51,
      "error": 1,
      "type": "loss of water"
    },
    {
      "product": "NC=O.NN1C=CCC=C1",
      "reaction_energy": 3,
      "barrier": 72,
      "error": 1
    },
    {
      "product": "[NH-][N+]1=C(C(N)O)CCC=C1",
      "reaction_energy": 12,
      "barrier": 77,
      "error": 1,
      "type": "[1,4] hydrogen shift"
    },
    {
      "product": "[NH-][N+]1=CCCC=C1C(N)O",
      "reaction_energy": 14,
      "barrier": 80,
      "error": 1,
      "type": "[1,4] hydrogen shift"
    }
  ]
}

* * *

{
  "reactant": "ClC#CC1=NCC=C1",
  "reactions_kcal_mol": [
    {
      "product": "ClC#CC1=CCC=N1",
      "reaction_energy": 1,
      "barrier": 28,
      "error": 1,
      "type": "[1,5] hydrogen shift"
    },
    {
      "product": "ClC#Cc1ccc[nH]1",
      "reaction_energy": -17,
      "barrier": 34,
      "error": 1,
      "type": "[1,5] hydrogen shift"
    }
  ]
}

* * *

{
  "reactant": "FC(F)(F)CCBr.[SiH4]",
  "reactions_kcal_mol": [
    {
      "product": "CCC(F)(F)F.[SiH3]Br",
      "reaction_energy": -36,
      "barrier": 70,
      "error": 1
    },
    {
      "product": "FC(F)CCBr.F[SiH3]",
      "reaction_energy": -37,
      "barrier": 81,
      "error": 1
    },
    {
      "product": "FC(F)(F)C([SiH3])CBr.[H][H]",
      "reaction_energy": 8,
      "barrier": 82,
      "error": 1
    },
    {
      "product": "FC(F)(F)CC([SiH3])Br.[H][H]",
      "reaction_energy": 8,
      "barrier": 83,
      "error": 1
    }
  ]
}

* * *

{
  "reactant": "N=CC(Cl)CS.NOC=C=O",
  "reactions_kcal_mol": [
    {
      "product": "N[C@@H](NOC=C=O)[C@H](Cl)CS",
      "reaction_energy": -18,
      "barrier": 48,
      "error": 1,
      "type": "addition"
    }
  ]
}

* * *

{
  "reactant": "COC(C)C(=O)F",
  "reactions_kcal_mol": [
    {
      "product": "COC(C)=C=O.F",
      "reaction_energy": 40,
      "barrier": 66,
      "error": 1,
      "type": "loss of hydrogen fluoride"
    },
    {
      "product": "C/C=C(/O)F.C=O",
      "reaction_energy": 33,
      "barrier": 68,
      "error": 1,
      "type": "loss of formaldehyde"
    },
    {
      "product": "COC(C)F.[C-]#[O+]",
      "reaction_energy": 8,
      "barrier": 74,
      "error": 1,
      "type": "loss of carbon monoxide"
    },
    {
      "product": "CC1OCC1=O.F",
      "reaction_energy": 26,
      "barrier": 76,
      "error": 1,
      "type": "loss of hydrogen fluoride"
    },
    {
      "product": "CO/C(C)=C(/O)F",
      "reaction_energy": 26,
      "barrier": 83,
      "error": 1,
      "type": "[1,3] hydrogen shift"
    },
    {
      "product": "C.CC(=O)C(=O)F",
      "reaction_energy": 2,
      "barrier": 90,
      "error": 2,
      "type": "loss of methane"
    }
  ]
}

* * *

{
  "reactant": "CBC.CC(Br)CO",
  "reactions_kcal_mol": [
    {
      "product": "CB(C)[C@@H](O)[C@H](C)Br.[H][H]",
      "reaction_energy": 6,
      "barrier": 29,
      "error": 1
    },
    {
      "product": "C[B-]1(C)CC(Br)C[OH+]1.[H][H]",
      "reaction_energy": -1,
      "barrier": 29,
      "error": 1
    },
    {
      "product": "CB(C)C(C)(Br)CO.[H][H]",
      "reaction_energy": 2,
      "barrier": 31,
      "error": 1
    },
    {
      "product": "C.CB[C@@H](O)[C@H](C)Br",
      "reaction_energy": 2,
      "barrier": 38,
      "error": 1
    }
  ]
}